Addition: 25 computed examples (gas phase, electronic energies; relative to separate molecules; closed-shell steps only; machine-learned potential)

barrier, reaction energy in kJ/mol
BC1OC1=O.NC1=CCSN1 | B[C@@H]1O[C@@]1(O)[C@H]1CSNC1=N | 40 ± 3 | -88 ± 3
C=CCPC=C.CC1=C=NNC1 | C=CCPCCc1n[nH]cc1C | 75 ± 4 | -478 ± 4
C#CC(C)C=C.N=C=C1COC1 | C=CC(C)/C=C/C1(C#N)COC1 | 81 ± 4 | -281 ± 4
CNCCSC.NOC(N)=C=S | CNC(CSC)S/C=C(\N)ON | 85 ± 4 | -178 ± 4
CC(Br)=C=N.ClC#CCCBr | CC(Br)(C#N)/C(=C/Cl)CCBr | 86 ± 3 | -289 ± 3
C/N=C/CC#N.FC(S)C(=S)Cl | CNC(CC#N)S/C(Cl)=C(/F)S | 86 ± 4 | -57 ± 4
N=NC(S)CO.NC1=COC1N | N=C1[C@@H](N)O[C@@H]1N(N)[C@H](S)CO | 106 ± 9 | -133 ± 4
C=C=NC#CC.CC(=S)PCS | C=CN=C=C(C)P(CS)C(C)=S | 122 ± 9 | -200 ± 4
C#CSC1=NN(O)N1.CC(=C=S)CN | C=C(CN)C(=S)C(=C)SC1=NN(O)N1 | 129 ± 4 | -191 ± 4
CC(F)(Cl)NO.N=C1[C]OC(F)=N1 | C[C@@](F)(Cl)N(O)[C@]1(F)NC(=N)[C]O1 | 130 ± 4 | -103 ± 4
C=C[SiH2]C.CN/C=C(\C)N | CN[C@@H](C(C)=N)[C@H](C)[SiH2]C | 130 ± 3 | -123 ± 3
Cc1oo[nH]oc1S.N/C(S)=C/CF | C[C@@]1([C@H](CF)[C@H](N)S)OONOC1=S | 132 ± 4 | -121 ± 4
C#CP1CCC1.N/C=C\ON | C=C(C(C=N)ON)P1CCC1 | 135 ± 3 | -142 ± 3
C=CC(N)CC.CC1(O)C=N1 | CC/C(N)=C\CN1CC1(C)O | 137 ± 3 | -120 ± 3
C/N=N\C=O.CC(=S)OCCl | C=NN(C=O)SC(C)OCCl | 148 ± 3 | -74 ± 3
CC1C=C(Cl)C1.O=CC(=S)CCl | C[C@@H]1C=C(Cl)[C@H]1OCC(=S)CCl | 171 ± 4 | -32 ± 4
C#CC(C)C=C.N=C=C1COC1 | C#CC(C)(C=C)C1(C=N)COC1 | 181 ± 4 | -146 ± 4
C=C1CC1(O)Br.FC1=CC=CC1 | C=C1C[C@@]1(Br)O[C@H]1C=C[C@H](F)C1 | 182 ± 4 | -64 ± 4
CB/C=C(\C)O.CCc1cnno1 | CB[C@@H](C(C)=O)[C@H]1N=NO[C@@H]1CC | 186 ± 4 | -35 ± 4
C=CC(N)CC.CC1(O)C=N1 | CC[C@@H](N)[C@@H](C)O[C@]1(C)C=N1 | 212 ± 3 | -72 ± 3
CC#CC(N)=O.OC(F)F | C/C=C(/OC(F)F)C(N)=O | 214 ± 3 | -107 ± 3
C#CCC(O)O.Cc1oc(=S)osoc1Br | C#CC[C@@H](O)O[C@@]1(C)OC(=S)OSO[C@@H]1Br | 217 ± 5 | -110 ± 5
C=Cc1cs[nH]oo1.CC(O)ONO | ONOC(O)CC/C=C1\CSNOO1 | 272 ± 4 | -100 ± 4
CC#CC(N)=O.OC(F)F | CC(=C=C(N)O)C(O)(F)F | 273 ± 3 | 2 ± 3
CC1=CC(=O)S1.CO/N=C/CBr | CO/N=C(/CBr)C1(C)C=C(O)S1 | 357 ± 9 | -40 ± 4